Isomers by computed energy, kJ/mol (electronic energies, gas phase; best shapes found; ±2 kJ/mol)

CC(=O)OC/N=C/B(O)O  0
C=NC(OC(C)=O)B(O)O  24
CC(=O)/C(=N\CO)B(O)O  57
C=C(O)OC/N=C/B(O)O  112

CNCC=O  0
C/N=C/CO  1
CN/C=C/O  32
CNC1CO1  71